Computed reactions, easiest found (gas phase, electronic energies; relative to separate molecules; ±0.7 kcal/mol)

From C=C/C=C/C#N.C=COC
- CO[C@@H]1CC=C[C@H](C#N)C1: reaction energy -38 kcal/mol   barrier 27 kcal/mol
- C=C[C@@H]1C=C=N[C@H](OC)C1: reaction energy 19 kcal/mol   barrier 45 kcal/mol
- C=C(OC)C(C#N)/C=C\C: reaction energy -21 kcal/mol   barrier 48 kcal/mol
- C=C=C[C@@H](C#N)[C@@H](C)OC: reaction energy -6 kcal/mol   barrier 50 kcal/mol
- C=CC=C=C=NC(C)OC: reaction energy 17 kcal/mol   barrier 50 kcal/mol
- C=C[C@@H]1C=C=NC[C@H]1OC: reaction energy 27 kcal/mol   barrier 53 kcal/mol
- C=CC(C=C=N)/C=C\OC: reaction energy 11 kcal/mol   barrier 66 kcal/mol
From C=CC=C.C=[O+][O-]
- C=CC1CCOO1: reaction energy -62 kcal/mol   barrier -1 kcal/mol
- C=CC1COOC1: reaction energy -61 kcal/mol   barrier 1 kcal/mol
- C=CC(=C)COO: reaction energy -52 kcal/mol   barrier 14 kcal/mol